Lowest calculated barriers found (electronic energies, gas phase; relative to separate molecules; products apart, ions in contact; closed-shell steps only; machine-learned potential)

reaction, barrier, reaction energy (kcal/mol)
C/C([O-])=C/c1ccncc1 >> CC1=CC2=C[CH-]N=CC2O1  52 ± 1  52 ± 1
C/C([O-])=C/c1ccncc1 >> C=C(O)C=C1C=C[N-]C=C1  55 ± 1  26 ± 1
C/C([O-])=C/c1ccncc1 >> [CH-]=C(C)Oc1ccncc1  78 ± 1  66 ± 1
BCC(C)C1CNNC1 >> BCC(C)[C-]1CN[NH2+]C1  79 ± 1  72 ± 1
BCC(C)C1CNNC1 >> BCC(C)CCNN=C  106 ± 1  8 ± 1
CC1S[N+]23C(Cl)=C2[C-]13 >> CC1C#CC(Cl)=NS1  4 ± 1  -85 ± 1
CC(=O)N/C=C(\[O-])CC(C)C >> C/C([O-])=N/C=C(\O)CC(C)C  13 ± 1  3 ± 1
CC(=O)N/C=C(\[O-])CC(C)C >> CC(=O)N/C=C(\O)[CH-]C(C)C  55 ± 1  37 ± 1
CC(=O)N/C=C(\[O-])CC(C)C >> C=C(C)C.CC(=O)N/C=[C-]\O  75 ± 1  63 ± 1
CC(=O)N/C=C(\[O-])CC(C)C >> C.C=CC/C([O-])=C/NC(C)=O  85 ± 1  19 ± 1
CC(=O)N/C=C(\[O-])CC(C)C >> CC(=O)N/C=[C-]/OCC(C)C  100 ± 2  54 ± 1
CN1SC2=CNC21Cl >> CN1[S+]2/C(=C/[NH-])C12Cl  14 ± 1  -42 ± 1
CN1SC2=CNC21Cl >> C=NSC1=C(Cl)NC1  33 ± 1  -32 ± 1
C=C1c2cn(oc2=O)C1N >> C=C1[C@@H](N)N=C[C@]12OC2=O  1 ± 2  -100 ± 2
COC1(S)OC1=C=C=O >> COC(=[SH+])C(=O)C#C[O-]  2 ± 1  -5 ± 1
COC1(S)OC1=C=C=O >> COC(=O)C(S)=C=C=O  26 ± 1  -45 ± 1
C=C=C(OC)N(C)CN >> C=C/C(=N/C)OC.C=N  34 ± 1  -1 ± 1
C=C=C(OC)N(C)CN >> C=O.CC#CN(C)CN  54 ± 1  13 ± 1
C=C=C(OC)N(C)CN >> C=C=C(NC)OC.C=N  64 ± 1  20 ± 1
C=C=C(OC)N(C)CN >> COC1=CCNCN1C  66 ± 1  -30 ± 1
CC1(C)OCCCS1 >> C=C(C)OCCCS  59 ± 1  16 ± 1
CC1(C)OCCCS1 >> C=C(C)SCCCO  67 ± 1  15 ± 1
CC1(C)OCCCS1 >> CC(C)OCCC=S  75 ± 2  20 ± 1
CC1(C)OCCCS1 >> C=CCSC(C)(C)O  79 ± 1  11 ± 1
CC1(C)OCCCS1 >> CC(C)SCCC=O  83 ± 2  5 ± 1
CC1(C)OCCCS1 >> CC1CSCCCO1  85 ± 1  4 ± 1
CC1(C)OCCCS1 >> C[C-](C)[S+]1CCCO1  86 ± 2  46 ± 1
CC1=CNC1=O.NNC1C=CC1 >> C[C@@]1([C@H]2C[C@@H](NN)C2)C=NC1=O  27 ± 1  -35 ± 1
CC1=CNC1=O.NNC1C=CC1 >> C[C@@]1([C@H]2CC[C@H]2NN)C=NC1=O  32 ± 1  -33 ± 1
COc1ccc(C/C([O-])=C\C(F)(F)F)cc1 >> COc1ccc([CH-]/C(O)=C\C(F)(F)F)cc1  48 ± 1  20 ± 1
COc1ccc(C/C([O-])=C\C(F)(F)F)cc1 >> COc1ccc(C/C(O)=[C-]\C(F)(F)F)cc1  59 ± 1  37 ± 1
COc1ccc(C/C([O-])=C\C(F)(F)F)cc1 >> [CH2-]/C(=C\C(F)(F)F)Oc1ccc(OC)cc1  69 ± 1  36 ± 1
C#CCOCP.NCC1=NOC1 >> NCC1=CON1/C=C/COCP  43 ± 1  -23 ± 1